Calculated relative energies of isomers, kJ/mol (gas phase, electronic energies; best shapes found; from a machine-learned potential, ±2 kJ/mol)

O[SiH2]CC1CC=CN1 < C[C@@H]1C[SiH2][C@H](C=O)N1 < O[C@@H]1C[C@@H]2C[SiH2][C@H]1N2
0, 114, 120